Computed reactions, easiest found (gas phase, electronic energies; reactants and products apart; closed-shell steps only; from a machine-learned potential)

# FC1(Cl)C2=C1C2
- C=C=C=C(F)Cl: Ea = 76 ± 2 kJ/mol   ΔE = -213 ± 2 kJ/mol
- FC1=C2CC12Cl: Ea = 137 ± 2 kJ/mol   ΔE = -91 ± 2 kJ/mol
- FC12CC1=C2Cl: Ea = 179 ± 2 kJ/mol   ΔE = -104 ± 2 kJ/mol

* * *

# C[C@@]12O[C@@H]1[C@@H]2P
- CC(=O)/C=C/P: Ea = 70 ± 2 kJ/mol   ΔE = -247 ± 2 kJ/mol
- C/C(C=O)=C\P: Ea = 74 ± 2 kJ/mol   ΔE = -241 ± 2 kJ/mol

* * *

# C/C(=C\Br)C(C)(C)CC=N
- CC1(C)CC(=N)C1(C)CBr: Ea = 310 ± 9 kJ/mol   ΔE = -18 ± 3 kJ/mol
- C#N.C/C(=C\Br)C(C)(C)C: Ea = 435 ± 3 kJ/mol   ΔE = 34 ± 3 kJ/mol

* * *

# COC(O)(O)C#CS/C=N\N
- CO.N/N=C\SC#CC(=O)O: Ea = 163 ± 3 kJ/mol   ΔE = -4 ± 3 kJ/mol
- COC(=O)C#CS/C=N\N.O: Ea = 186 ± 3 kJ/mol   ΔE = -24 ± 3 kJ/mol
- C=O.N/N=C\SC=C=C(O)O: Ea = 201 ± 3 kJ/mol   ΔE = 49 ± 3 kJ/mol
- C#CS/C=N\N.COC(=O)O: Ea = 215 ± 3 kJ/mol   ΔE = -38 ± 3 kJ/mol

* * *

# C1=C(N2NO2)C1.S=C1C=C1
- C1=C2S[C@@H]3C[C@]3(N3NO3)[C@@H]12: Ea = 38 ± 3 kJ/mol   ΔE = -203 ± 3 kJ/mol

* * *

# CC(C)C(O)P.CC1=CCP1O
- CC(C)[C@@H](O)P[C@@H]1CP(O)[C@H]1C: Ea = 201 ± 9 kJ/mol   ΔE = -102 ± 4 kJ/mol
- CC(C)[C@@H](P)O[C@H]1CP(O)[C@@H]1C: Ea = 219 ± 4 kJ/mol   ΔE = -64 ± 4 kJ/mol

* * *

# C=NC(=C)C(C)N=O
- CC(N=O)C1=NCC1: Ea = 159 ± 2 kJ/mol   ΔE = 8 ± 2 kJ/mol
- C=C1NCON=C1C: Ea = 205 ± 2 kJ/mol   ΔE = -125 ± 2 kJ/mol
- C=NC(=C)/C(C)=N/O: Ea = 267 ± 2 kJ/mol   ΔE = -76 ± 2 kJ/mol

* * *

# C[SiH2]C1CC=C1C
- C=C/C(C)=C\[SiH2]C: Ea = 138 ± 2 kJ/mol   ΔE = -39 ± 2 kJ/mol
- C=C=CCC[SiH2]C: Ea = 319 ± 9 kJ/mol   ΔE = 33 ± 2 kJ/mol
- CC1=CC=C1.C[SiH3]: Ea = 356 ± 2 kJ/mol   ΔE = 279 ± 2 kJ/mol